Lowest calculated barriers found (gas phase, no zero-point energy; products apart; from a machine-learned potential, ±2 kJ/mol)

Reactant: CNC(N)(N)C(C)C
Product: CC(C)C(=N)N.CN
Barrier: 219 kJ/mol
Reaction energy: +31 kJ/mol

Reactant: CNC(N)(N)C(C)C
Product: C/N=C(\N)C(C)C.N
Barrier: 239 kJ/mol
Reaction energy: +13 kJ/mol

Reactant: CNC(N)(N)C(C)C
Product: CCC.CN=C(N)N
Barrier: 335 kJ/mol
Reaction energy: +14 kJ/mol

Reactant: CNC(N)(N)C(C)C
Product: C=CC.CN[C]N.N
Barrier: 380 kJ/mol
Reaction energy: +229 kJ/mol

Reactant: F/C=C1\CBCC1
Product: BC/C(C=C)=C\F
Barrier: 183 kJ/mol
Reaction energy: +95 kJ/mol

Reactant: F/C=C1\CBCC1
Product: B=CCC(=C)CF
Barrier: 309 kJ/mol
Reaction energy: +178 kJ/mol

Reactant: F/C=C1\CBCC1
Product: FC1=CCCBC1
Barrier: 448 kJ/mol
Reaction energy: -32 kJ/mol